Loss of hydrogen fluoride, calculated barrier (gas phase, no zero-point energy; closed-shell steps only; from a machine-learned potential)

barrier in kJ/mol
CC(C)(F)C1=C(O)OCC1 → CC(C)=C1CCOC1=O.F: 78 ± 3
NOC(=S)COC(O)F → F.NOC(=S)COC=O: 146 ± 3
N=CC1=N[C@@](O)(F)O[C@H]1Br → F.N=CC1=NC(=O)OC1Br: 161 ± 3
CNC1(F)CC=CC1=O → C/N=C1/CC=CC1=O.F: 179 ± 3
C=C1OCNC1OF → C=C1OCNC1=O.F: 182 ± 9
CN[C@@H](N)[C@](O)(F)/C=C/P → CNC(N)C(=O)/C=C/P.F: 191 ± 3
O[C@@]12CC[C@@H](C1)[C@]2(F)S → F.O[C@@]12CC[C@@H](C1)C2=S: 195 ± 3
C[C@@]12CC[C@@](F)(PBr)[C@@H](C1)S2 → C[C@@]12CC/C(=P\Br)[C@@H](C1)S2.F: 212 ± 3
N=CC(O)(F)P → F.N=CC(O)=P: 225 ± 2
CSC(C)(F)C#N → C=C(C#N)SC.F: 238 ± 2
C[C@@H](ON)[C@@](C)(F)C=N → C=C(C=N)C(C)ON.F: 250 ± 3
O=C1NC1(F)Cl → F.O=C1N=C1Cl: 251 ± 2
FC[C@@H]1[SiH2]NCC[C@H]1F → C=C1[SiH2]NCCC1F.F: 256 ± 3
FC[C@@H]1[SiH2]NCC[C@H]1F → F.FCC1C=CCN[SiH2]1: 256 ± 3
FCCC1=NCOCC1 → C=CC1=NCOCC1.F: 259 ± 3
C/C=C(\C(C)C)C(C)F → C=C/C(=C/C)C(C)C.F: 283 ± 3
CCC(=C=C(F)Cl)CC → C/C=C(/C#CCl)CC.F: 289 ± 3
CCC(=S)C(=O)F → F.O=C1CCC1=S: 323 ± 2
C/N=C(/C)C(F)=C=CP → C=NC(C)=C=C=CP.F: 346 ± 9
FCC1CCCO1 → C1O[C@H]2C[C@@H]1C2.F: 405 ± 2